Calculated barriers (gas phase, electronic energies; machine-learned potential, ±0.4 kcal/mol)

C=C(C)CC(O)C(C)C

| product | barrier (kcal/mol) |
|---|---|
| C=C(C)C.CC(C)C=O | 44.5 |
| CC(C)[C@@H]1C[C@@H](C)CO1 | 79.1 |
| C[C@@H]1C[C@@H](O)C(C)(C)C1 | 109.2 |
| C=C(C)/C=C/O.CCC | 110.7 |